Loss of water: 8 computed examples (gas phase, no zero-point energy; products apart; closed-shell steps only; ±0.6 kcal/mol)

barrier, reaction energy in kcal/mol
CC[Si@H]1CCN[C@@]1(C)O>>CC[SiH]1CCN=C1C.O  43.3  5.3
O[C@H](N[C@H]([SiH3])Cl)P[SiH3]>>O.[SiH3]/P=C/NC([SiH3])Cl  48.3  7.4
C[C@H]1CC[C@@H](O)N1>>CC1CCC=N1.O  48.5  7.5
C[C@H]1CCN(O)C[C@H]1C>>C[C@H]1CCN=C[C@H]1C.O  64.3  -22.1
CO[C@](C)(O)[C@H](O)F>>C=C(OC)C(O)F.O  71.6  21.1
C=C(F)C(C)(O)OC(C)(C)N>>C=C(F)C(=C)OC(C)(C)N.O  74.5  16.5
C=CC[C@](F)(Br)[C@H](C)O>>C=CCC(F)(Br)C=C.O  74.8  16.6
OCCOC#CBr>>C=COC#CBr.O  75.5  13.1